Reactions found by calculation (gas phase, no zero-point energy; relative to the pair in contact; products in contact; closed-shell steps only; from a machine-learned potential, ±3 kJ/mol)

FC1C=[CH:1]CC1.[OH-:2]>>FC1C=[C-:1]CC1.[OH2:2]
broken C1–H3; formed H3–O2
ΔE 23 kJ/mol, activation energy 30 kJ/mol

FC1CCC=[CH:1]1.[OH-:2]>>FC1CCC=[C-:1]1.[OH2:2]
broken C1–H3; formed H3–O2
ΔE 23 kJ/mol, activation energy 35 kJ/mol

F[CH:1]1C=CCC1.[OH-:2]>>F[C-:1]1C=CCC1.[OH2:2]
broken C1–H3; formed H3–O2
ΔE 26 kJ/mol, activation energy 36 kJ/mol

C1=C[CH:1]([F:3])[CH2:2]C1.[OH-:4]>>C1=C[CH:1]=[CH:2]C1.[F-:3].[OH2:4]
broken C1–F3, C2–H5; formed H5–O4
ΔE -54 kJ/mol, activation energy 37 kJ/mol

C1=C[C@@H:1]([C@@H:2]2C[O:3]2)CC1.[Cl-]>>C1=C/[C:1](=[CH:2]\C[OH:3])CC1.[Cl-]
broken C1–H4, C2–O3; formed O3–H4
ΔE -98 kJ/mol, activation energy 181 kJ/mol

C1=C[C@@H]([C@@H:1]2C[O:2]2)CC1.[Cl-:3]>>C1=C[C@@H]([C@H:1](C[O-:2])[Cl:3])CC1
broken C1–O2; formed C1–Cl3
ΔE 69 kJ/mol, activation energy 230 kJ/mol

C1=C[C@@H]([C@@H:1]2[CH2:2][O:3]2)CC1.[Cl-:4]>>C1=CC([CH:1]=[CH2:2])CC1.[O-:3][Cl:4]
broken C1–O3, C2–O3; formed O3–Cl4
ΔE 224 kJ/mol, activation energy 296 kJ/mol

C1=[CH:1][CH:2]([CH2:3][F:4])CC1.[Cl-:5]>>C(/CC[CH:2]=[CH2:3])=[CH:1]/[Cl:5].[F-:4]
broken C1–C2, C3–F4; formed C1–Cl5
ΔE 189 kJ/mol, activation energy 389 kJ/mol

F[CH2:3][CH:1]1C=CC[CH2:2]1.[Cl-]>>C1=C[CH:1]=[CH:2]C1.F[CH3:3].[Cl-]
broken C1–C3, C2–H4; formed C3–H4
ΔE 103 kJ/mol, activation energy 421 kJ/mol

BrC1CC[CH:1]=[CH:2]1.[OH3+:3]>>Br[C@H]1CC[CH2:1][C@H:2]1[OH2+:3]
broken O3–H4; formed C1–H4, C2–O3
ΔE -27 kJ/mol, activation energy 55 kJ/mol

[OH-:2].[SiH3]C1C=[CH:1]CC1>>[OH2:2].[SiH3]C1C=[C-:1]CC1
broken C1–H3; formed H3–O2
ΔE 15 kJ/mol, activation energy 23 kJ/mol

C[S:2](=O)(=O)[CH:1]1C=CCC1.[Br-:3]>>C1=C[CH:1]([Br:3])CC1.C[S:2](=O)[O-]
broken C1–S2; formed C1–Br3
ΔE 133 kJ/mol, activation energy 177 kJ/mol

O=[S:1](=O)(C1C=CCC1)[CH3:2].[Br-:3]>>O=[S:1]([O-])C1C=CCC1.[CH3:2][Br:3]
broken S1–C2; formed C2–Br3
ΔE 150 kJ/mol, activation energy 184 kJ/mol

CS(=O)(=O)[CH:2]1CCC=[CH:1]1.[Br-:3]>>CS(=O)([O-])=[CH:2]CC/C=[CH:1]\[Br:3]
broken C1–C2; formed C1–Br3
ΔE 270 kJ/mol, activation energy 343 kJ/mol

C[S:4](=O)(=O)[CH:1]1C=C[CH2:3][CH2:2]1.[Br-:5]>>C(=C/[CH2:3][Br:5])/[CH:1]=[CH2:2].C[S:4](=O)[O-]
broken C1–S4, C2–C3; formed C3–Br5
ΔE 205 kJ/mol, activation energy 351 kJ/mol

C1=[CH:1]CC[CH2:2]1.O=[N:3][O-:4]>>[O-][N:3]([CH:1]1C=[CH:2]CC1)[OH:4]
broken C2–H5; formed C1–N3, H5–O4
ΔE 112 kJ/mol, activation energy 188 kJ/mol

C1=CC[CH2:1]C1.O=[N:2][O-:3]>>O=[N:2][CH:1]1CC=CC1.[OH-:3]
broken C1–H4, N2–O3; formed C1–N2, H4–O3
ΔE 115 kJ/mol, activation energy 279 kJ/mol

C1=C[CH2:3][CH2:2][CH2:1]1.O=N[O-]>>C(/C=[CH:3]\[CH3:2])=[CH2:1].O=N[O-]
broken C1–C2, C3–H4; formed C2–H4
ΔE 66 kJ/mol, activation energy 307 kJ/mol

C1=C[CH2:2][CH2:1]C1.[O-]N=[O:3]>>O=N[O:3][CH2:2]/C=C\C[CH2-:1]
broken C1–C2; formed C2–O3
ΔE 311 kJ/mol, activation energy 338 kJ/mol

C[O-:4].O=[N+:3]([O-])[CH:2]1C=[CH:1]CC1>>C[O:4][CH:1]1C=[CH:2]CC1.O=[N:3][O-]
broken C2–N3; formed C1–O4
ΔE -126 kJ/mol, activation energy 7 kJ/mol

O=[N+](C1C=CCC1)[O-:1].[O-][CH3:2]>>O=[CH2:2].[O-]N(C1C=CCC1)[OH:1]
broken C2–H3; formed O1–H3
ΔE -24 kJ/mol, activation energy 114 kJ/mol

C[S:3](=O)[CH:2]1C=[CH:1]CC1.[Cl-:4]>>C1=[CH:2]CC[CH:1]1[Cl:4].C[S:3][O-]
broken C2–S3; formed C1–Cl4
ΔE 152 kJ/mol, activation energy 179 kJ/mol

C[S:3](=O)[CH:1]1C=CC[CH2:2]1.[Cl-:4]>>C1=C[CH:1]=[CH:2]C1.C[S:3][O-].[ClH:4]
broken C1–S3, C2–H5; formed H5–Cl4
ΔE 197 kJ/mol, activation energy 227 kJ/mol

CS(=O)[CH:2]1CCC=[CH:1]1.[Cl-:3]>>C/S([O-])=[CH:2]\CC/C=[CH:1]\[Cl:3]
broken C1–C2; formed C1–Cl3
ΔE 254 kJ/mol, activation energy 335 kJ/mol

C[S:4](=O)[CH:1]1C=C[CH2:3][CH2:2]1.[Cl-:5]>>C(=C/[CH2:3][Cl:5])/[CH:1]=[CH2:2].C[S:4][O-]
broken C1–S4, C2–C3; formed C3–Cl5
ΔE 236 kJ/mol, activation energy 349 kJ/mol

C1=C[CH:1](c2cccs2)CC1.C[O-:2]>>C1=[C:1](c2cccs2)CC[CH-]1.C[OH:2]
broken C1–H3; formed H3–O2
ΔE -41 kJ/mol, activation energy 19 kJ/mol

C1=CC(c2scc[cH:1]2)CC1.C[O-:2]>>C1=CC(c2scc[c-:1]2)CC1.C[OH:2]
broken C1–H3; formed H3–O2
ΔE 16 kJ/mol, activation energy 20 kJ/mol

C1=C[CH2:1]CC1c1cccs1.C[O-:2]>>C1=C[CH-:1]CC1c1cccs1.C[OH:2]
broken C1–H3; formed H3–O2
ΔE 43 kJ/mol, activation energy 60 kJ/mol

C1=C[CH2:2][CH2:1]C1c1cccs1.C[O-:3]>>C[O:3][CH2:2]/C=C\C(c1cccs1)[CH2-:1]
broken C1–C2; formed C2–O3
ΔE 157 kJ/mol, activation energy 240 kJ/mol

C1=C[CH:1](c2cccs2)[CH2:2]C1.C[O-:3]>>C[O:3][CH:1](/C=C\C[CH2-:2])c1cccs1
broken C1–C2; formed C1–O3
ΔE 173 kJ/mol, activation energy 247 kJ/mol

C1C[CH:1]=[CH:2]C1[Cl:3].[NH4+:4]>>C1C[CH2:1][C@@H:2]2[C@H]1[Cl+:3]2.[NH3:4]
broken N4–H5; formed C1–H5, C2–Cl3
ΔE 84 kJ/mol, activation energy 105 kJ/mol

ClC1CC[CH:1]=[CH:2]1.[NH4+:3]>>Cl[C@H]1CC[C@H:1]([NH3+:3])[CH2:2]1
broken N3–H4; formed C1–N3, C2–H4
ΔE -75 kJ/mol, activation energy 116 kJ/mol

CC(C)[CH:1]1C=C[CH2:3][CH2:2]1.[Br-]>>CC(C)/[C:1](=C/C=[CH2:3])[CH3:2].[Br-]
broken C1–H4, C2–C3; formed C2–H4
ΔE 55 kJ/mol, activation energy 321 kJ/mol